Calculated reactions and barriers (gas phase, no zero-point energy; relative to separate molecules; ±0.4 kcal/mol)

C1=[CH:3]C[CH:4]=C1.C[C:2]1=[CH:1]C1>>C[C@:2]12C[C@H:1]1[C@H:3]1C=C[C@@H:4]2C1
formed C1-C3, C2-C4
energy change -44.6 kcal/mol, activation energy 10.4 kcal/mol

C1=C[CH:4]=C[CH2:3]1.C[C:2]1=[CH:1]C1>>C[C:2]1([CH:4]2C=C[CH:3]=C2)C[CH2:1]1
broken C3-H5; formed C1-H5, C2-C4
energy change -48.1 kcal/mol, activation energy 22.6 kcal/mol

C1=C[CH:4]=C[CH2:3]1.C[C:2]1=[CH:1]C1>>C[C@@H:2]1C[C@H:1]1[CH:4]1C=C[CH:3]=C1
broken C3-H5; formed C1-C4, C2-H5
energy change -46.6 kcal/mol, activation energy 24.9 kcal/mol

C1=[CH:3]C[CH:4]=C1.CC1=[CH:1][CH2:2]1>>CC1=[CH:1][C@@H:3]2C=C[C@@H:4](C2)[CH2:2]1
broken C1-C2; formed C1-C3, C2-C4
energy change -66.8 kcal/mol, activation energy 48.8 kcal/mol